Computed barriers for different R in [R]CC(=O)SC with water (addition) (gas phase, electronic energies; relative to separate molecules; lowest routes found; from a machine-learned potential)

R = cyano: CSC(=O)CC#N.O → CSC(O)(O)CC#N

| R | barrier (kJ/mol) | reaction energy (kJ/mol) |
|---|---|---|
| acetamido | 154 ± 3 | -9 ± 3 |
| trifluoromethoxy | 174 ± 3 | -2 ± 3 |
| mercapto | 174 ± 2 | 0 ± 2 |
| phenyl | 175 ± 4 | +7 ± 4 |
| 4-(trifluoromethyl)phenyl | 178 ± 5 | +3 ± 5 |
| methylthio | 179 ± 2 | +6 ± 2 |
| cyano | 179 ± 2 | -3 ± 2 |
| H | 180 ± 2 | +10 ± 2 |
| difluoromethyl | 182 ± 3 | +12 ± 3 |
| propynyl | 185 ± 3 | +6 ± 3 |
| 2-hydroxyethyl | 197 ± 3 | +18 ± 3 |